Calculated reactions, lowest barriers found (gas phase, no zero-point energy; products apart; closed-shell steps only; ±0.4 kcal/mol)

C=C(F)NN

| product | barrier (kcal/mol) | reaction energy (kcal/mol) | kind |
|---|---|---|---|
| C/C(F)=[NH+]\[NH-] | 44.9 | +18.7 | [1,4] hydrogen shift |
| C/C(F)=N/N | 57.7 | -15.2 | [1,3] hydrogen shift |
| C=C=NN.F | 59.0 | +19.1 | loss of hydrogen fluoride |
| C=C1[N-][NH2+]1.F | 87.4 | +48.5 | loss of hydrogen fluoride |